[1,3] hydrogen shift: 15 computed examples (gas phase, no zero-point energy; closed-shell steps only; from a machine-learned potential)

barrier, reaction energy in kcal/mol
- Oc1cs[nH]c1=S → Oc1csnc1S: 39.6 ± 0.5, 1.9 ± 0.5
- O=NP[C@@H]1C(=O)[C@H]1S → O=C1[C@@H](S)[C@@H]1/P=N/O: 41.1 ± 2.1, -9.4 ± 2.1
- C/C=C1/CC(N)P1 → C/C=C1/CC([NH3+])[P-]1: 42.9 ± 0.5, 34.2 ± 0.5
- C=C=C(O)C(CF)CON → C=CC(=O)C(CF)CON: 48.9 ± 0.7, -25.3 ± 0.7
- CC(N)C(S)=C=S → CC(N)C(=S)C=S: 49.3 ± 2.1, -4.8 ± 0.5
- CC1=C(SO)CC1S → C[C@@H]1/C(=[S+]\O)C[C@H]1[S-]: 50.1 ± 0.6, 45.3 ± 2.1
- CC1=C(SO)CC1S → C[C@@H]1/C(=[S+]/O)C[C@H]1[S-]: 50.5 ± 0.7, 45.5 ± 2.1
- C=C(O)/N=C(/N)CC → CC/C(N)=N\C(C)=O: 51.4 ± 0.6, -18.6 ± 0.6
- CC1(F)NC1=S → CC1(F)N=C1S: 55.1 ± 0.4, -0.3 ± 0.4
- NSC1=NC1 → NSC1=CN1: 63.4 ± 0.3, 36.9 ± 0.4
- C/C=C(CC=N)\N=C\CCl → C/C=C(/CC=N)N/C=C/Cl: 65.3 ± 0.7, 4.5 ± 0.7
- CC[C@@H](Cl)[C@@H](C)/C=C\O → CC[C@@H](Cl)[C@@H](C)CC=O: 66.0 ± 0.6, -7.5 ± 0.6
- CC(=N)CC1NCO1 → C/C(N)=C/C1NCO1: 67.3 ± 0.6, 2.3 ± 0.6
- C=C=C(C)Cl → C=CC(=C)Cl: 68.9 ± 0.3, -14.2 ± 0.3
- N[C@@H]1PCC[C@@H]1C=O → NC1PCC/C1=C/O: 72.6 ± 0.6, 2.0 ± 0.6